[R]C=C=O with hydroxyborane (addition): computed barriers for 7 substituents R (gas phase, no zero-point energy; relative to separate molecules; lowest routes found; ±2 kJ/mol)

R = hydroxymethyl: BO.O=C=CCO → BOC(=O)CCO

barrier, kJ/mol
BO.N#CCC=C=O → BOC(=O)CCC#N: 169
BO.O=C=CCO → BOC(=O)CCO: 151
BO.O=C=Cc1ccc(F)cc1 → BOC(=O)Cc1ccc(F)cc1: 164
BO.O=C=CC1CC1 → BOC(=O)CC1CC1: 150
BO.O=C=Cc1ccco1 → BOC(=O)Cc1ccco1: 169
BO.O=C=CF → BOC(=O)CF: 142
BO.O=C=CC(F)(F)F → BOC(=O)CC(F)(F)F: 171